Addition, calculated barrier and reaction energy (gas phase, no zero-point energy; relative to separate molecules; closed-shell steps only)

(barrier, reaction energy; kcal/mol)
C1=C2CCOC12.NB1C/C1=C/S>>NB1C=C1[C@H](S)[C@@]12CCO[C@@H]1C2  10.8 ± 0.8  -72.6 ± 0.8
C#CC(=N)SBr.C/N=c1/ncos1>>C/[N+](C=C=C([NH-])SBr)=c1/ncos1  21.0 ± 0.9  +19.1 ± 0.9
C/C(O)=C(/N)Br.C=NC(=S)Cl>>C/C(OCNC(=S)Cl)=C(/N)Br  33.2 ± 0.8  -20.5 ± 0.8
C=C1C/C1=C\C.CS/C=C(\C)Cl>>C=C[C@]1([C@@H](SC)[C@H](C)Cl)CC1=C  36.0 ± 0.9  -28.2 ± 0.8
CC1=NCS1.N=CC(O)S>>C[C@]1([C@@H](N)[C@H](O)S)N=CS1  39.2 ± 0.7  -17.1 ± 0.7
CC1=NNC1C.Cn1nnc(N)c1CN>>C[C@H]1NN[C@]1(C)[C@]1(N)N=NN(C)/C1=C/N  39.2 ± 1.1  +3.2 ± 1.1
C=C1C(=O)C1Br.O=C1N=CC=N1>>O=C1C(Br)=C1COC1=NCC=N1  46.5 ± 2.2  -26.7 ± 0.8
B/C(O)=C/PC.NOC1=CN(Br)O1>>B/C(=C/PC)O[C@H]1[C@H](ON)ON1Br  47.2 ± 0.9  -25.0 ± 0.9
BrC1CCNO1.C=N/C(N)=C/C>>C/N=C(/N)[C@H](C)[C@H]1CNO[C@@H]1Br  48.5 ± 0.9  -27.5 ± 0.9
FCC1=C(S)C1.OC1=NCC=C1>>OC1C=CCN1SC1=C(CF)C1  60.8 ± 2.2  +3.5 ± 0.8